COC(=O)c1ccccn1 with 6 partners: lowest calculated barriers found (gas phase, no zero-point energy; reactants and products apart; closed-shell steps only; ±0.9 kcal/mol)

barrier and reaction energy in kcal/mol
hydrogen chloride → COC(=O)C1=CC=CC(Cl)N1   10.6   2.6
vinyl alcohol → COC(=O)C1=N[C@H]2C=C[C@@H]1[C@H](O)C2   32.6   -3.2
formic acid → COC(O)(OC=O)c1ccccn1   37.6   6.0
hydrogen cyanide → COC(=O)C1=N[C@H]2C=C[C@@H]1C=N2   40.9   16.1
methanethiol → COC(=O)C1=NCC=CC1SC   44.6   10.8
boron trifluoride → CF.O=C(OB(F)F)c1ccccn1   56.8   15.9